Calculated relative energies of isomers, kcal/mol (gas phase, electronic energies; best shapes found; ±0.5 kcal/mol)

| isomer | energy |
|---|---|
| CCNC(=O)CC | 0.0 |
| CCN(C=O)CC | 9.0 |
| C/C=N/C(O)CC | 22.4 |
| C/C=N\C(O)CC | 25.1 |
| C=NC(CC)OC | 38.1 |
| C/C=C\N(O)CC | 64.4 |
| CCC1ON1CC | 65.9 |

| isomer | energy |
|---|---|
| CCC(N)OP | 0.0 |
| CC(N)COP | 6.6 |
| CC([NH3+])[CH-]OP | 73.7 |

| isomer | energy |
|---|---|
| COC1(N)CN=C(F)S1 | 0.0 |
| COC(=N)C/N=C(/F)S | 5.5 |
| COC(=[NH2+])C/N=C(/F)[S-] | 12.9 |

| isomer | energy |
|---|---|
| C=N/C(COC)=N/C | 0.0 |
| COCC1=NCN1C | 6.1 |
| C/N=C1\C(OC)N1C | 18.9 |

| isomer | energy |
|---|---|
| C/C(=C/F)OCO | 0.0 |
| C/C(F)=C/OCO | 2.7 |
| OCO[C@@H]1C[C@@H]1F | 14.8 |

| isomer | energy |
|---|---|
| C/C=C1\CCC[Si]1(C)C | 0.0 |
| C=CC/C(=C\C)[SiH](C)C | 23.9 |
| C=[Si](C)/C(=C/C)CCC | 42.8 |